[1,2] shift of a group, calculated (gas phase, electronic energies; closed-shell steps only; ±0.5 kcal/mol)

(barrier, reaction energy; kcal/mol)
- CS(=O)(=O)C=O → CS(=O)OC=O: 30, -9
- CCN(OCS)SCN → CC/N=S(/CN)OCS: 33, -7
- N#CC=O → [C-]#[N+]C=O: 45, +14
- N[C@@H]1[C@H](F)S[C@H]1Cl → NC1[CH-][S+](Cl)C1F: 50, +34
- O=Cc1cccs1 → O=CC1[C]SC=C1: 72, +64
- FCC1=NCCCS1 → FC[C]N1CCCS1: 73, +48